Calculated reaction energies (gas phase, electronic energies; reactants and products apart; closed-shell steps only; ±0.03 eV)

C(#[CH:1])[PH2:2].NS[C:4](CF)=[CH2:3] → NS[C:4](CF)([CH:1]=C=[PH:2])[CH3:3] (addition): broken P2–H5; formed C1–C4, H5–C3; ΔE -1.37 eV

C(#[CH:1])[PH2:2].NS[C:4](CF)=[CH2:3] → NS[CH:4](CF)[CH2:3][CH:1]=C=[PH:2] (addition): broken P2–H5; formed C1–C3, H5–C4; ΔE -1.24 eV

NSC(=[CH2:3])[CH2:4]F.P[C:2]#[CH:1] → NS/C([CH2:3][C:2](P)=[CH2:1])=[CH:4]\F (addition): broken C4–H5; formed C1–H5, C2–C3; ΔE -1.50 eV

C#C[PH2:1].NS[C:3](CF)=[CH2:2] → C#C[PH:1][C:3](CF)(SN)[CH3:2] (addition): broken P1–H4; formed P1–C3, H4–C2; ΔE -1.24 eV

C#CP.C=C(CF)[S:1][NH2:2] → C#CP.C=C(CF)[SH:1]=[NH:2] (hydrogen shift, carried by another molecule): broken N2–H3; formed S1–H3; ΔE +1.76 eV


CC[C:1](CC)([OH:2])[PH:3]C → CC[C:1](CC)=[P:3]C.[OH2:2] (loss of water): broken C1–O2, P3–H4; formed O2–H4; ΔE +0.46 eV

CC[C:1](CC)([OH:2])[PH:3]C → CC[C:1](CC)=[PH:3](C)[OH:2] ([1,2] shift of a group): broken C1–O2; formed O2–P3; ΔE +0.37 eV

CC[C:1](CC)([OH:2])[PH:3]C → CC[C:1](CC)=[O:2].C[PH2:3] (fragmentation): broken C1–P3, O2–H4; formed P3–H4; ΔE +0.38 eV

CC[C:2](O)([CH2:1]C)[PH:3]C → CC/[C:2](O)=[CH:1]/C.C[PH2:3] (fragmentation): broken C1–H4, C2–P3; formed P3–H4; ΔE +0.87 eV

CC[C:1](PC)([OH:2])[CH2:3]C → CC[C:1](PC)=[O:2].C[CH3:3] (loss of ethane): broken C1–C3, O2–H4; formed C3–H4; ΔE +0.34 eV